Isomers, calculated energies in kcal/mol (gas phase, no zero-point energy; best shapes found)

| isomer | energy |
|---|---|
| C/C=C1\CC[C@@H](C)[C@H]1F | 0.0 |
| C=C(C)C(F)C(=C)CC | 17.9 ± 0.6 |
| C=CCC/C(=C/F)CC | 22.9 ± 0.6 |

| isomer | energy |
|---|---|
| C=C1C(=O)CC=C1C | 0.0 |
| CC1=C(C)C(=O)C=C1 | 3.8 ± 0.3 |
| C=C=C(C)/C=C\C=O | 39.8 ± 0.3 |
| C=C/C(C)=C1/CC1=O | 51.7 ± 0.3 |
| C=C1C(=C)[C@@]2(O)C[C@@H]12 | 52.4 ± 0.3 |

| isomer | energy |
|---|---|
| C/N=C1\C[C@@H](O)O[C@H]1C | 0.0 |
| C/N=C(\CC=O)C(C)O | 8.0 ± 0.7 |
| C=N[C@@]1([C@H](C)O)CCO1 | 24.4 ± 0.7 |

| isomer | energy |
|---|---|
| C=C=C(CC)C1COC=CN1 | 0.0 |
| C#C[C@]1(CC)[C@@H]2COC[C@H]1N2 | 12.4 ± 0.8 |
| C#C[C@@]1(CC)C=N[C@H]1COC | 26.0 ± 0.8 |

| isomer | energy |
|---|---|
| FC1NCC(Br)=CO1 | 0.0 |
| C#C[C@@H](Br)O[C@H](N)F | 31.3 ± 0.6 |
| N[C@H](F)O[C@H]1C=C1Br | 42.5 ± 0.6 |

| isomer | energy |
|---|---|
| CCC1CNC=C1S | 0.0 |
| CCC1CNCC1=S | 0.2 ± 0.6 |
| CCC1=C(S)CNC1 | 1.9 ± 0.6 |
| C=NC/C(S)=C\CC | 17.8 ± 0.6 |
| CC[C@@H]1C=[NH+]C[C@@H]1[S-] | 28.5 ± 0.6 |

| isomer | energy |
|---|---|
| C=C1SC1(F)CCC | 0.0 |
| CCC/C(F)=C1/CS1 | 1.9 ± 0.6 |
| CCCC(F)=C=CS | 10.0 ± 0.6 |

| isomer | energy |
|---|---|
| CC/C(C)=C1/CC(CN)CS1 | 0.0 |
| C=C(CN)CC(=S)C(C)CC | 17.5 ± 0.8 |
| C=C(CN)C/C(S)=C(/C)CC | 20.2 ± 0.8 |

| isomer | energy |
|---|---|
| CO[C@@H]1[C@H](S)[C@@H]2CCN1CO2 | 0.0 |
| COC(C=S)N1CCCOC1 | 16.0 ± 0.8 |
| COCN1CCC(C=S)OC1 | 17.6 ± 0.8 |

| isomer | energy |
|---|---|
| C=N[C@@]1(Br)C=NO[C@@H]1N | 0.0 |
| C=NC(Br)(C=N)/C=N\O | 16.2 ± 0.6 |
| C=NC(Br)(C=N)CN=O | 28.0 ± 0.7 |